Easiest reactions found, calculated (gas phase, electronic energies; relative to the pair in contact; products in contact; from a machine-learned potential)

# BrC1C=CCC1.[OH-]

| product | reaction energy (kcal/mol) | barrier (kcal/mol) | kind |
|---|---|---|---|
| Br[C-]1C=CCC1.O | -2.3 ± 0.5 | 3.1 ± 0.5 | hydrogen transfer between molecules |
| OC1C=CCC1.[Br-] | -56.9 ± 0.6 | 4.0 ± 0.5 | substitution at carbon |
| BrC1C=[C-]CC1.O | 4.7 ± 0.5 | 7.3 ± 0.5 | hydrogen transfer between molecules |

* * *

# CS(=O)C1C=CCC1.[OH-]

| product | reaction energy (kcal/mol) | barrier (kcal/mol) | kind |
|---|---|---|---|
| C/S([O-])=C1/C=CCC1.O | -2.2 ± 0.6 | 6.5 ± 0.6 | hydrogen transfer between molecules |
| C=S([O-])C1C=CCC1.O | -0.7 ± 0.6 | 10.0 ± 0.6 | hydrogen transfer between molecules |
| CS(=O)C1[C-]=CCC1.O | 12.7 ± 0.7 | 14.1 ± 0.7 | hydrogen transfer between molecules |
| CS(=O)C1C=C[CH-]C1.O | 10.6 ± 0.7 | 17.3 ± 0.7 | hydrogen transfer between molecules |
| CS[O-].OC1C=CCC1 | -5.3 ± 0.6 | 22.7 ± 0.7 |  |
| CS(=O)C1CC[CH-]C1O | 15.0 ± 0.8 | 26.3 ± 0.8 | addition |

* * *

# C1=CCCC1.[OH-]

| product | reaction energy (kcal/mol) | barrier (kcal/mol) | kind |
|---|---|---|---|
| C1=CCC[CH-]1.O | 2.6 ± 0.2 | 7.4 ± 0.2 | hydrogen transfer between molecules |
| O.[C-]1=CCCC1 | 6.9 ± 0.3 | 8.0 ± 0.3 | hydrogen transfer between molecules |
| OC1[CH-]CCC1 | 9.0 ± 0.2 | 14.1 ± 0.2 | addition |

* * *

# C#CCC1C=CCC1.[OH-]

| product | reaction energy (kcal/mol) | barrier (kcal/mol) | kind |
|---|---|---|---|
| C#CC[C-]1C=CCC1.O | 2.9 ± 0.4 | 6.9 ± 0.4 | hydrogen transfer between molecules |
| [CH-]=C(O)CC1C=CCC1 | -6.5 ± 0.4 | 13.2 ± 0.4 | addition |
| O/C=[C-]\CC1C=CCC1 | -6.2 ± 0.4 | 14.5 ± 0.4 | addition |
| C#CC[C@H]1CC[CH-][C@@H]1O | 11.3 ± 0.4 | 18.8 ± 0.4 | addition |

* * *

# C=CC1C=CCC1.[OH-]

| product | reaction energy (kcal/mol) | barrier (kcal/mol) | kind |
|---|---|---|---|
| C=C[C-]1C=CCC1.O | -10.8 ± 0.4 | 5.4 ± 0.3 | hydrogen transfer between molecules |
| C=CC1C=[C-]CC1.O | 7.6 ± 0.3 | 9.2 ± 0.3 | hydrogen transfer between molecules |
| C=C[C@H]1[CH-][C@H](O)CC1 | 7.2 ± 0.3 | 13.0 ± 0.3 | addition |
| O.[CH-]=CC1C=CCC1 | 12.7 ± 0.4 | 13.7 ± 0.4 | hydrogen transfer between molecules |
| C=C[C@H]1CC[CH-][C@@H]1O | 12.1 ± 0.3 | 16.0 ± 0.3 | addition |

* * *

# C#CCC1C=CCC1.C[S-]

| product | reaction energy (kcal/mol) | barrier (kcal/mol) | kind |
|---|---|---|---|
| [CH-]=C(CC1C=CCC1)SC | 11.5 ± 0.7 | 13.2 ± 0.7 | addition |
| C#CC/C=C\[CH-]C=C.CS | 35.8 ± 0.7 | 66.4 ± 0.8 |  |
| C#CCC(=C)[CH-]C=C.CS | 30.1 ± 0.7 | 66.7 ± 0.7 |  |
| C#CC[C@H]([CH2-])[C@H](C=C)SC | 55.6 ± 0.7 | 67.8 ± 0.7 |  |
| C#CCC(CCC=[CH-])SC | 49.6 ± 0.7 | 69.7 ± 0.7 |  |

* * *

# C=[NH2+].N#CCC1C=CCC1

| product | reaction energy (kcal/mol) | barrier (kcal/mol) | kind |
|---|---|---|---|
| NC[N+]#CCC1C=CCC1 | 3.3 ± 0.7 | 4.0 ± 0.7 | addition |
| C=[NH+][C@H]1CC[C@H](CC#N)C1 | -13.5 ± 0.7 | 37.2 ± 0.7 | addition |

* * *

# C1=CCCC1.C=[NH2+]

| product | reaction energy (kcal/mol) | barrier (kcal/mol) | kind |
|---|---|---|---|
| [NH2+]=CC1CCCC1 | -30.7 ± 0.5 | 12.9 ± 0.5 | addition |
| C1C[C@H]2C[NH2+][C@H]2C1 | -26.4 ± 0.5 | 13.2 ± 0.5 | [2+2] cycloaddition |
| C=[NH+]C1CCCC1 | -22.6 ± 0.5 | 25.3 ± 0.5 | addition |